Calculated reaction path (electronic energies, gas phase; ±3 kJ/mol)

COC(=O)CS(=O)(=O)Cl.C[S-] → CO/C([O-])=C/S(=O)(=O)Cl.CS (hydrogen transfer between molecules)

19
reactant, positions in Å
C 1.10 0.14 0.72
S 1.74 -0.86 2.01
O 2.91 -1.56 1.60
O 0.71 -1.54 2.72
Cl 2.39 0.65 3.24
C 0.53 -0.69 -0.39
O 0.16 -1.84 -0.32
O 0.45 0.05 -1.50
C -0.29 -0.56 -2.56
H 0.29 0.86 1.11
H 1.92 0.76 0.36
H -1.31 -0.75 -2.23
H 0.17 -1.50 -2.85
H -0.28 0.15 -3.37
C -2.23 1.23 0.25
S -1.21 2.29 1.32
H -3.28 1.25 0.57
H -2.20 1.56 -0.79
H -1.91 0.18 0.28

19
transition state, 6 kJ/mol above the reactant
C 1.11 0.12 0.64
S 1.73 -0.83 1.95
O 2.97 -1.48 1.65
O 0.71 -1.54 2.64
Cl 2.28 0.74 3.20
C 0.52 -0.69 -0.43
O 0.08 -1.82 -0.37
O 0.45 0.06 -1.56
C -0.29 -0.56 -2.61
H 0.19 0.98 1.10
H 1.90 0.78 0.29
H -1.32 -0.73 -2.29
H 0.16 -1.51 -2.90
H -0.27 0.14 -3.44
C -2.19 1.16 0.38
S -1.05 2.11 1.44
H -3.21 1.25 0.75
H -2.16 1.51 -0.65
H -1.93 0.10 0.39

19
product, -68 kJ/mol relative to the reactant
C 1.88 -0.22 -0.60
S 2.03 -0.75 0.95
O 3.39 -1.07 1.25
O 0.97 -1.58 1.42
Cl 1.75 1.02 2.23
C 0.62 0.10 -1.18
O -0.51 -0.07 -0.75
O 0.81 0.67 -2.42
C -0.41 0.99 -3.08
H -0.86 1.04 2.60
H 2.79 0.16 -1.03
H -0.98 1.72 -2.52
H -1.02 0.11 -3.23
H -0.11 1.41 -4.05
C -2.13 -0.88 2.06
S -2.15 0.77 2.81
H -3.16 -1.22 2.02
H -1.71 -0.82 1.05
H -1.53 -1.56 2.65

Changing bonds at start, saddle and product (Å; atoms numbered as listed): C1–H10 1.15, 1.34, 4.40; H10–S16 2.08, 1.71, 1.34